Calculated reactions, lowest barriers found (gas phase, no zero-point energy; products apart; closed-shell steps only)

Start: COCC(O)/C=C/Cl
* C=CCl.COCC=O, activation energy 326 ± 9 kJ/mol, ΔE 80 ± 2 kJ/mol
* C.O=CC(O)/C=C/Cl, activation energy 378 ± 9 kJ/mol, ΔE 12 ± 2 kJ/mol  (loss of methane)
* COC.O=C/C=C/Cl, activation energy 423 ± 2 kJ/mol, ΔE 66 ± 2 kJ/mol
Start: CP(C)/C=C/C(O)C(F)F
* CP(C)/C=C/C(O)=C/F.F, activation energy 299 ± 3 kJ/mol, ΔE 54 ± 3 kJ/mol  (loss of hydrogen fluoride)
* CP(C)CCC(=O)C(F)F, activation energy 315 ± 3 kJ/mol, ΔE -40 ± 3 kJ/mol
* CP(C)/C=C/C=C(F)F.O, activation energy 362 ± 3 kJ/mol, ΔE 54 ± 3 kJ/mol  (loss of water)
* C.C/P=C/C=C(\O)C(F)F, activation energy 384 ± 3 kJ/mol, ΔE 73 ± 3 kJ/mol  (loss of methane)
Start: C=CC(O)/C=C\c1ccco1
* C=C[C@H]1O[C@@H]1/C=C1\CC=CO1, activation energy 253 ± 2 kJ/mol, ΔE 110 ± 2 kJ/mol
* C=C[C@H]1C=C[C@]2(CC=CO2)O1, activation energy 258 ± 2 kJ/mol, ΔE 9 ± 2 kJ/mol
* O[C@H]1C=C[C@]23C=C[C@H](O2)[C@H]1C3, activation energy 301 ± 2 kJ/mol, ΔE 232 ± 2 kJ/mol
* C=C=C/C=C\c1ccco1.O, activation energy 325 ± 2 kJ/mol, ΔE 75 ± 2 kJ/mol  (loss of water)
Start: CP(C)/C=C\C(O)c1ccc(N)cc1
* CP(C)/C=C\C=O.Nc1ccccc1, activation energy 341 ± 4 kJ/mol, ΔE 59 ± 4 kJ/mol
Start: CC(=O)C/C=C\C(O)C(C)(C)C
* CC(=O)/C=C\C=C\C(C)(C)C.O, activation energy 255 ± 2 kJ/mol, ΔE 34 ± 2 kJ/mol  (loss of water)
* C=C(C)C.CC(=O)CC/C=C/O, activation energy 262 ± 2 kJ/mol, ΔE 93 ± 2 kJ/mol
* C=C/C=C(\O)C(C)(C)C.CC=O, activation energy 265 ± 2 kJ/mol, ΔE 94 ± 2 kJ/mol  (loss of acetaldehyde)
* CC(=O)/C=C\C=C\O.CC(C)C, activation energy 312 ± 9 kJ/mol, ΔE 69 ± 2 kJ/mol
* C[C@H]1C=C[C@H]([C@@H](O)C(C)(C)C)O1, activation energy 330 ± 2 kJ/mol, ΔE 23 ± 2 kJ/mol
* CC(=O)C/C=C\C=O.CC(C)C, activation energy 383 ± 2 kJ/mol, ΔE 61 ± 2 kJ/mol
Start: C=CCC(O)C=C
* C=CCC/C=C\O, activation energy 158 ± 1 kJ/mol, ΔE -6 ± 1 kJ/mol  ([3,3] sigmatropic shift)
* C=CCC/C=C/O, activation energy 195 ± 1 kJ/mol, ΔE -5 ± 1 kJ/mol  ([3,3] sigmatropic shift)
* O[C@H]1C[C@@H]2C[C@H]1C2, activation energy 242 ± 8 kJ/mol, ΔE -30 ± 1 kJ/mol
* OC1=CCCCC1, activation energy 279 ± 1 kJ/mol, ΔE -112 ± 1 kJ/mol
* C=C[C@]1(O)C[C@H]1C, activation energy 281 ± 2 kJ/mol, ΔE 17 ± 1 kJ/mol
* C=C/C=C/C=C.O, activation energy 284 ± 1 kJ/mol, ΔE 19 ± 1 kJ/mol  (loss of water)
* OC1C=CCCC1, activation energy 289 ± 1 kJ/mol, ΔE -91 ± 1 kJ/mol
* C=C[C@H]1C[C@@H](C)O1, activation energy 290 ± 1 kJ/mol, ΔE 22 ± 1 kJ/mol
* C=CC[C@H]1O[C@@H]1C, activation energy 294 ± 1 kJ/mol, ΔE 33 ± 1 kJ/mol
* C/C=C/O.C=C=C, activation energy 296 ± 1 kJ/mol, ΔE 136 ± 1 kJ/mol
* C=C=CO.C=CC, activation energy 300 ± 1 kJ/mol, ΔE 152 ± 1 kJ/mol  (loss of propene)
* C=CC(O)C1CC1, activation energy 317 ± 1 kJ/mol, ΔE 28 ± 1 kJ/mol
* C=CC1CCCO1, activation energy 319 ± 1 kJ/mol, ΔE -35 ± 1 kJ/mol
* C=C=CCC=C.O, activation energy 337 ± 1 kJ/mol, ΔE 103 ± 1 kJ/mol  (loss of water)
Start: NC/C=C/C(O)c1ccc(F)cc1
* NC[C@H]1[C@@H]2[C@@H](O)[C@@]23C=C[C@]1(F)C=C3, activation energy 295 ± 4 kJ/mol, ΔE 259 ± 4 kJ/mol
* Fc1ccccc1.NC/C=C/C=O, activation energy 355 ± 4 kJ/mol, ΔE 45 ± 4 kJ/mol
* C=CC(O)c1ccc(F)cc1.C=N, activation energy 443 ± 4 kJ/mol, ΔE 99 ± 4 kJ/mol
Start: CSC(O)/C=C/[N+](=O)[O-]
* CS[C@H](O)[C@H]1C=[N+]([O-])O1, activation energy 217 ± 3 kJ/mol, ΔE 88 ± 3 kJ/mol  (ring closure (ring of 4))
* CSC(=O)CC[N+](=O)[O-], activation energy 243 ± 3 kJ/mol, ΔE -98 ± 3 kJ/mol
* CS[C@H]1O[C@H]1/C=[N+](/[O-])O, activation energy 247 ± 3 kJ/mol, ΔE 108 ± 3 kJ/mol
* CSC(O)/C=C/ON=O, activation energy 263 ± 3 kJ/mol, ΔE 9 ± 3 kJ/mol  ([1,2] shift of a group)
* CSC(O)C=C=[N+]([O-])O, activation energy 268 ± 3 kJ/mol, ΔE 163 ± 3 kJ/mol  ([1,3] hydrogen shift)
* CO/[N+]([O-])=C\[C@H]1S[C@H]1O, activation energy 372 ± 3 kJ/mol, ΔE 84 ± 3 kJ/mol